Calculated reactions (electronic energies, gas phase; relative to separate molecules; closed-shell steps only; from a machine-learned potential)

reactant: CC[C@](C)(O)[C@H](O)CF
product: C=C(CC)C(O)CF.O
barrier: 69.5 ± 0.6 kcal/mol

reactant: CC[C@](C)(O)[C@H](O)CF
product: C/C=C(\C)C(O)CF.O
barrier: 70.8 ± 0.6 kcal/mol

reactant: CC[C@](C)(O)[C@H](O)CF
product: C/C=C(/C)C(O)CF.O
barrier: 72.0 ± 0.6 kcal/mol

reactant: CC[C@](C)(O)[C@H](O)CF
product: CCC(C)(O)/C=C/F.O
barrier: 80.3 ± 0.6 kcal/mol

reactant: CC[C@](C)(O)[C@H](O)CF
product: CC.CC(=O)C(O)CF
barrier: 87.3 ± 0.7 kcal/mol

reactant: CC[C@](C)(O)[C@H](O)CF
product: C.CCC(=O)C(O)CF
barrier: 89.4 ± 0.7 kcal/mol

---

reactant: CC=C=CCC(C)C
product: CC1C=CCC1(C)C
barrier: 104.6 ± 0.4 kcal/mol

---

reactant: C=C(NC)OCS
product: C=S.CNC(C)=O
barrier: 21.1 ± 0.5 kcal/mol

reactant: C=C(NC)OCS
product: C=C(O)NC.C=S
barrier: 44.1 ± 0.5 kcal/mol

reactant: C=C(NC)OCS
product: CNC(=O)CCS
barrier: 54.5 ± 2.1 kcal/mol

reactant: C=C(NC)OCS
product: C/N=C(/C)OCS
barrier: 60.0 ± 0.5 kcal/mol

---

reactant: OC1CC=N1.SC(Cl)C#CBr
product: OC1=N[C@H](/C(=C/Br)[C@H](S)Cl)C1
barrier: 30.9 ± 0.8 kcal/mol

reactant: OC1CC=N1.SC(Cl)C#CBr
product: OC1=N[C@H](/C(=C/Br)[C@@H](S)Cl)C1
barrier: 32.7 ± 0.8 kcal/mol

---

reactant: BrCC1CSC1.CC#CC(F)Cl
product: Br.C=C=C(CC1CSC1)C(F)Cl
barrier: 66.8 ± 0.8 kcal/mol

---

reactant: C=C(O)C(=O)NC
product: C/N=C(\O)C(C)=O
barrier: 54.0 ± 0.5 kcal/mol

reactant: C=C(O)C(=O)NC
product: C=C=O.CN.[C-]#[O+]
barrier: 55.7 ± 0.5 kcal/mol

reactant: C=C(O)C(=O)NC
product: CNC1(O)CC1=O
barrier: 61.7 ± 0.5 kcal/mol

reactant: C=C(O)C(=O)NC
product: CNC(=O)C(C)=O
barrier: 67.8 ± 0.5 kcal/mol

reactant: C=C(O)C(=O)NC
product: CNC1=C(O)CO1
barrier: 74.6 ± 0.5 kcal/mol

reactant: C=C(O)C(=O)NC
product: C=C(O)C(=N)OC
barrier: 81.2 ± 0.5 kcal/mol

---

reactant: BCC1(C)CNC1=O
product: BCC(=C)C.N=C=O
barrier: 53.1 ± 0.6 kcal/mol

reactant: BCC1(C)CNC1=O
product: BCC1(C)CN=C1O
barrier: 63.8 ± 0.6 kcal/mol

reactant: BCC1(C)CNC1=O
product: BN1CC(C)(C)C1=O
barrier: 84.1 ± 0.6 kcal/mol

reactant: BCC1(C)CNC1=O
product: BCC(C)CN=C=O
barrier: 95.5 ± 0.6 kcal/mol

---

reactant: CC[C@H]1C[C@@H](C)C(=S)C(=O)O1
product: CCC1=[O+]C(=O)[C@H]([S-])[C@H](C)C1
barrier: 51.8 ± 2.2 kcal/mol

reactant: CC[C@H]1C[C@@H](C)C(=S)C(=O)O1
product: C/C=C/CC(C)C(=S)C(=O)O
barrier: 52.6 ± 0.8 kcal/mol

reactant: CC[C@H]1C[C@@H](C)C(=S)C(=O)O1
product: CCC(=O)CC(C)C(S)=C=O
barrier: 57.4 ± 0.8 kcal/mol

reactant: CC[C@H]1C[C@@H](C)C(=S)C(=O)O1
product: C/C=C\CC(C)C(=S)C(=O)O
barrier: 60.2 ± 0.8 kcal/mol

reactant: CC[C@H]1C[C@@H](C)C(=S)C(=O)O1
product: CC/C=C/C(C)C(=S)C(=O)O
barrier: 63.8 ± 0.8 kcal/mol

reactant: CC[C@H]1C[C@@H](C)C(=S)C(=O)O1
product: CCC(=O)CC(C)C(=S)C=O
barrier: 67.8 ± 0.8 kcal/mol

reactant: CC[C@H]1C[C@@H](C)C(=S)C(=O)O1
product: CC/C=C\C(C)C(=S)C(=O)O
barrier: 68.2 ± 0.8 kcal/mol

reactant: CC[C@H]1C[C@@H](C)C(=S)C(=O)O1
product: C=CCC(CC)OC(O)=C=S
barrier: 78.4 ± 0.8 kcal/mol

---

reactant: CC[C@H](C)C[C@H](C)SC
product: C=CCC(C)CC.CS
barrier: 72.1 ± 0.7 kcal/mol

---

reactant: CC(O)(Cl)NCCl
product: CC(=O)NCCl.Cl
barrier: 10.0 ± 0.5 kcal/mol

reactant: CC(O)(Cl)NCCl
product: C/C(O)=N\CCl.Cl
barrier: 20.8 ± 0.5 kcal/mol

reactant: CC(O)(Cl)NCCl
product: C=C(O)NCCl.Cl
barrier: 24.6 ± 0.5 kcal/mol

reactant: CC(O)(Cl)NCCl
product: C=NC(C)(O)Cl.Cl
barrier: 30.9 ± 0.5 kcal/mol

---

reactant: C=C1CC=C(Cl)SS1
product: S=C1CC(C(=S)Cl)C1
barrier: 42.9 ± 0.6 kcal/mol

reactant: C=C1CC=C(Cl)SS1
product: S=C1CC=C(Cl)SC1
barrier: 49.0 ± 2.1 kcal/mol

reactant: C=C1CC=C(Cl)SS1
product: C=C(S)/C=C\C(=S)Cl
barrier: 65.4 ± 2.1 kcal/mol

reactant: C=C1CC=C(Cl)SS1
product: Cl[C@]12C[C@]3(C[C@H]31)SS2
barrier: 68.9 ± 2.1 kcal/mol

reactant: C=C1CC=C(Cl)SS1
product: C=C=C/C=C(/Cl)SS
barrier: 78.8 ± 0.6 kcal/mol

reactant: C=C1CC=C(Cl)SS1
product: C=C/C=C\C(Cl)=S=S
barrier: 83.7 ± 0.6 kcal/mol

---

reactant: C=C1PCC1=S.CSSNC=S
product: CSSNC1SCC2=C(CP2)S1
barrier: 5.7 ± 0.8 kcal/mol

reactant: C=C1PCC1=S.CSSNC=S
product: CSSNC(S)CC1=PCC1=S
barrier: 22.9 ± 0.9 kcal/mol

reactant: C=C1PCC1=S.CSSNC=S
product: CSS/N=C/SC1(C)PCC1=S
barrier: 27.2 ± 0.9 kcal/mol

reactant: C=C1PCC1=S.CSSNC=S
product: C=C1PC=C1SSCNSSC
barrier: 30.4 ± 0.9 kcal/mol

reactant: C=C1PCC1=S.CSSNC=S
product: C=C1C(=S)CP1SCNSSC
barrier: 49.0 ± 0.9 kcal/mol